Computed reactions, easiest found (gas phase, no zero-point energy; products apart; ±0.6 kcal/mol)

Reactant: O=C1SCC=NC1(O)F
Product: F.O=C1N=CCSC1=O
Reaction energy: +11.6 kcal/mol
Barrier: 41.4 kcal/mol

Reactant: O=C1SCC=NC1(O)F
Product: N=CCSC(=O)C(=O)F
Reaction energy: +4.6 kcal/mol
Barrier: 44.0 kcal/mol

Reactant: O=C1SCC=NC1(O)F
Product: C=C/N=C(/O)F.O=C=S
Reaction energy: -0.2 kcal/mol
Barrier: 46.0 kcal/mol

Reactant: O=C1SCC=NC1(O)F
Product: O=C1SCC(F)N=C1O
Reaction energy: -4.0 kcal/mol
Barrier: 50.6 kcal/mol

Reactant: O=C1SCC=NC1(O)F
Product: O=C1SCC(O)N=C1F
Reaction energy: +2.6 kcal/mol
Barrier: 69.0 kcal/mol